Lowest calculated barriers found (electronic energies, gas phase; reactants and products apart; closed-shell steps only)

Reactions of NOC1=CCP1

| product | barrier (kcal/mol) | reaction energy (kcal/mol) | kind |
|---|---|---|---|
| C=CC(=P)ON | 30.5 ± 0.4 | -1.5 ± 0.4 | ring opening |
| NOC1C=CP1 | 55.1 ± 0.4 | 6.0 ± 0.4 |  |
| NOC1=PCC1 | 59.0 ± 0.4 | -6.9 ± 0.4 |  |

* * *

Reactions of CCO[SiH2]C#N

| product | barrier (kcal/mol) | reaction energy (kcal/mol) | kind |
|---|---|---|---|
| [C-]#[N+][SiH2]OCC | 26.6 ± 0.4 | 2.2 ± 0.4 | [1,2] shift of a group |
| C=C.N#C[SiH2]O | 66.9 ± 0.5 | 16.3 ± 0.4 | loss of ethylene |
| CC=O.N#C[SiH3] | 72.0 ± 0.4 | 43.5 ± 0.4 | loss of acetaldehyde |
| CC[OH+][SiH]=C=[N-] | 78.5 ± 0.5 | 49.3 ± 0.4 | [1,2] hydrogen shift |
| N=C1CCO[SiH2]1 | 105.3 ± 0.6 | 16.1 ± 0.4 |  |

* * *

Reactions of C[C@@]1(S)C[C@@H]1C(N)=C=S

| product | barrier (kcal/mol) | reaction energy (kcal/mol) | kind |
|---|---|---|---|
| CC(=S)C/C=C(\N)C=S | 25.9 ± 0.7 | -23.6 ± 0.7 |  |
| CC(=S)C/C=C(/N)C=S | 26.0 ± 2.1 | -20.5 ± 0.7 |  |
| C[C@@]12C[C@@H]1[C@@H](N)[C]SS2 | 40.6 ± 0.6 | 11.8 ± 0.6 |  |
| CC(=S)C(C)C(N)=C=S | 56.4 ± 0.6 | -10.6 ± 0.6 |  |

* * *

Reactions of CO[SiH2]Oc1ccccc1

| product | barrier (kcal/mol) | reaction energy (kcal/mol) | kind |
|---|---|---|---|
| CO[SiH]1OC12C=CCC=C2 | 77.1 ± 0.7 | 47.8 ± 0.7 |  |
| CO[SiH]=O.c1ccccc1 | 81.2 ± 0.7 | 22.6 ± 0.7 |  |

* * *

Reactions of N#Cc1ccc([SiH2]OCCN)cc1

| product | barrier (kcal/mol) | reaction energy (kcal/mol) | kind |
|---|---|---|---|
| N#CC1=C[C@@H]2NCCO[SiH2][C@H]2C=C1 | 66.8 ± 0.9 | 25.4 ± 0.9 |  |

* * *

Reactions of CN1BC(C)(C)CO1

| product | barrier (kcal/mol) | reaction energy (kcal/mol) | kind |
|---|---|---|---|
| C=[N+]1[BH2-]C(C)(C)CO1 | 54.0 ± 0.6 | 22.6 ± 0.6 | [1,3] hydrogen shift |
| C=NBC(C)(C)CO | 61.4 ± 2.1 | -14.9 ± 0.6 |  |

* * *

Reactions of C[C@@H]1O[C@@H]2CCCN1O2

| product | barrier (kcal/mol) | reaction energy (kcal/mol) | kind |
|---|---|---|---|
| C/C=[N+](/[O-])CCCC=O | 26.1 ± 0.7 | 15.2 ± 0.7 |  |
| CC(O)N1CCC=CO1 | 70.4 ± 0.6 | 12.1 ± 0.7 |  |
| C=COC1CCCNO1 | 92.1 ± 0.6 | 17.9 ± 0.6 |  |

* * *

Reactions of BCO.N[C@@H]1C[C@@H](S)O1

| product | barrier (kcal/mol) | reaction energy (kcal/mol) | kind |
|---|---|---|---|
| C=CS.[NH2+]=CO[BH2-]CO | 46.6 ± 0.6 | -31.4 ± 0.6 |  |